Isomers by computed energy, kJ/mol (gas phase, no zero-point energy; best shapes found; ±1.5 kJ/mol)

| isomer | energy |
|---|---|
| CC/C=C(\C=O)CC=O | 0 |
| CCCC(=C=O)CC=O | 16 |
| C=CCC(C=O)CC=O | 18 |
| C[C@@H]1C[C@@]1(C=O)CC=O | 24 |
| C=CC/C(=C/O)CC=O | 42 |
| C[C@@H]1C[C@@]1(C=O)/C=C\O | 59 |